Computed reactions and their energies (electronic energies, gas phase; products apart)

From CC(CF)(CSN=O)NS
→ CC(CF)(CS)NSN=O: ΔE -3.6 ± 0.7 kcal/mol
→ CC(C=S)(CF)NS.N=O: ΔE 34.0 ± 2.1 kcal/mol
→ C/C(=C\SN=O)CF.NS: ΔE 19.5 ± 0.7 kcal/mol
→ C=S.CC(CF)(N=O)NS: ΔE 33.4 ± 0.7 kcal/mol
→ CC(CCF)(NS)SN=O: ΔE 2.4 ± 0.7 kcal/mol
→ C/C(CSN=O)=N/S.CF: ΔE 17.2 ± 0.7 kcal/mol  (loss of fluoromethane)